Calculated reactions, lowest barriers found (electronic energies, gas phase; relative to the pair in contact; closed-shell steps only; machine-learned potential)

From NC(=O)C1=CCC1.O=[N+]=O

| product | barrier (kcal/mol) | reaction energy (kcal/mol) |
|---|---|---|
| [NH2+]=C1O[C@]12CC[C@H]2[N+](=O)[O-] | 16 ± 1 | -6 ± 1 |
| N=C1O[N+](=O)OC12CCC2 | 56 ± 1 | 22 ± 1 |

---

From C1=C(c2ccncc2)CC1.O=[N+]=O

| product | barrier (kcal/mol) | reaction energy (kcal/mol) |
|---|---|---|
| O=NOC1CC=C1C1=CC=[N+]=CC1 | 61 ± 2 | -28 ± 2 |

---

From COC(=O)C1=CCC1.O=[N+]=O

| product | barrier (kcal/mol) | reaction energy (kcal/mol) |
|---|---|---|
| C=[O+]C(O[N+](=O)[O-])=C1CCC1 | 47 ± 1 | 30 ± 1 |